Calculated reactions, lowest barriers found (gas phase, electronic energies; reactants and products apart; closed-shell steps only)

{"reactant": "CO[C@@H](C)C[C@H](O)C(Cl)=C=O", "reactions_kcal_mol": [{"product": "C=C(C)OC.O=C/C(Cl)=C\\O", "barrier": 50.3, "reaction_energy": 12.3, "error": 2.2}, {"product": "COC(C)C/C(O)=C/C(=O)Cl", "barrier": 54.3, "reaction_energy": -32.4, "error": 0.8}, {"product": "COC(C)CC=O.O=C=CCl", "barrier": 67.5, "reaction_energy": 17.5, "error": 0.8}, {"product": "COC(C)/C=C\\O.OC#CCl", "barrier": 69.6, "reaction_energy": 54.6, "error": 0.8}, {"product": "CO[C@@H](C)C[C@@H]1OC(O)=C1Cl", "barrier": 70.7, "reaction_energy": 11.8, "error": 0.8}, {"product": "COC(C)C.O=C=C(Cl)C=O", "barrier": 92.5, "reaction_energy": 11.3, "error": 0.8}]}

* * *

{"reactant": "C#CC#C.C=CC(C)=S", "reactions_kcal_mol": [{"product": "C#CC1=CSC(C)=CC1", "barrier": 14.7, "reaction_energy": -56.5, "error": 0.6, "type": "[4+2] cycloaddition"}, {"product": "C#CC1=CCC=C(C)S1", "barrier": 16.8, "reaction_energy": -54.3, "error": 0.6, "type": "[4+2] cycloaddition"}, {"product": "C#CC#CS/C(C)=C\\C", "barrier": 25.8, "reaction_energy": -21.8, "error": 0.7, "type": "addition"}]}

* * *

{"reactant": "C=CN(OC(O)Br)C(C)C", "reactions_kcal_mol": [{"product": "C/C=N/C(C)C.O=C(O)Br", "barrier": 27.7, "reaction_energy": -44.3, "error": 0.7}, {"product": "CC(C)/N=C\\CBr.O=CO", "barrier": 31.4, "reaction_energy": -38.3, "error": 0.7, "type": "loss of formic acid"}, {"product": "C/C=[N+](/[O-])C(C)C.O=CBr", "barrier": 42.9, "reaction_energy": 7.2, "error": 0.7}, {"product": "C=CN(O)C(C)C.O=CBr", "barrier": 48.5, "reaction_energy": 10.5, "error": 0.7}, {"product": "C/C=N\\OC(O)Br.C=CC", "barrier": 57.0, "reaction_energy": 11.5, "error": 0.8, "type": "loss of propene"}]}

* * *

{"reactant": "CCC(C)(C)C1(C)CC1", "reactions_kcal_mol": [{"product": "C=CC(C)C(C)(C)CC", "barrier": 68.2, "reaction_energy": -4.5, "error": 0.4}, {"product": "C=C(CC)C(C)(C)CC", "barrier": 78.0, "reaction_energy": -6.5, "error": 2.0}]}

* * *

{"reactant": "CNC(C)N(O)CCO", "reactions_kcal_mol": [{"product": "CNC(C)/N=C/CO.O", "barrier": 66.5, "reaction_energy": -22.5, "error": 0.6, "type": "loss of water"}, {"product": "CNC(C)/N=C\\CO.O", "barrier": 67.0, "reaction_energy": -19.2, "error": 0.7, "type": "loss of water"}, {"product": "CNC(O)N(C)CCO", "barrier": 79.5, "reaction_energy": -31.8, "error": 0.6}, {"product": "C.C/N=C/N(O)CCO", "barrier": 88.3, "reaction_energy": 9.3, "error": 2.1, "type": "loss of methane"}, {"product": "C=NC(C)NC.OCO", "barrier": 94.0, "reaction_energy": -11.8, "error": 0.7}]}

* * *

{"reactant": "CP[C@@H]1C[C@H](N)N[C@H]1O", "reactions_kcal_mol": [{"product": "CPC(C=O)CC(N)N", "barrier": 39.2, "reaction_energy": 5.1, "error": 0.6}, {"product": "CP[C@H]1C=N[C@@H](N)C1.O", "barrier": 49.2, "reaction_energy": 8.4, "error": 0.6, "type": "loss of water"}, {"product": "CPC1=CNC(N)C1.O", "barrier": 51.8, "reaction_energy": 9.3, "error": 0.6, "type": "loss of water"}, {"product": "CP[C@@H]1CC=N[C@H]1O.N", "barrier": 53.6, "reaction_energy": 10.1, "error": 0.6, "type": "loss of ammonia"}, {"product": "CP[C@H](/C=C/N)[C@@H](N)O", "barrier": 73.5, "reaction_energy": 11.6, "error": 0.7}, {"product": "CP[C@H](CC=N)[C@@H](N)O", "barrier": 76.7, "reaction_energy": 10.5, "error": 0.7}]}

* * *

{"reactant": "N#C/C=C/ON.SC1CCNO1", "reactions_kcal_mol": [{"product": "N=C(/C=C/ON)SC1CCNO1", "barrier": 53.6, "reaction_energy": -6.0, "error": 0.8, "type": "addition"}, {"product": "N=C=C[C@@H](ON)[C@@H]1C[C@H](S)ON1", "barrier": 79.8, "reaction_energy": 4.5, "error": 0.8, "type": "addition"}]}

* * *

{"reactant": "C/C(F)=C\\Br.C/C=C1/NN1C", "reactions_kcal_mol": [{"product": "C[C@@H](C1=NN1C)[C@@](C)(F)CBr", "barrier": 34.6, "reaction_energy": -29.2, "error": 0.8, "type": "addition"}, {"product": "C[C@H](C1=NN1C)[C@H](Br)[C@@H](C)F", "barrier": 37.1, "reaction_energy": -27.0, "error": 0.8, "type": "addition"}]}